Computed reactions, easiest found (gas phase, no zero-point energy; relative to separate molecules; products in contact; closed-shell steps only; ±1 kcal/mol)

Reactant: COC/[O+]=C/C=C/Cc1ccccc1
Product: C/[O+]=C/C=C/Cc1ccccc1.C=O
Barrier: 66.2 kcal/mol
Reaction energy: 12.5 kcal/mol


Reactant: CC(Cl)c1ncco1.SC/C=C1/CO1
Product: C[C@@H](Cl)[C@]12N=C[C@H](O1)[C@]1(CO1)[C@H]2CS
Barrier: 22.6 kcal/mol
Reaction energy: -23.6 kcal/mol

Reactant: CC(Cl)c1ncco1.SC/C=C1/CO1
Product: C[C@@H](Cl)[C@]1(/C(CS)=C2\CO2)N=CCO1
Barrier: 48.2 kcal/mol
Reaction energy: -5.8 kcal/mol